Calculated reaction path (electronic energies, gas phase; machine-learned potential, ±2 kJ/mol)

NC1CC1(CS)CS → C[C@]1(CS)CS[C@@H]1N

19
reactant, positions in Å
N 0.65 -1.82 1.16
C -0.37 -0.85 0.86
C -0.24 0.63 1.17
C -0.14 0.13 -0.25
C 1.20 0.08 -0.98
S 2.59 0.74 -0.01
C -1.25 0.42 -1.24
S -2.96 0.38 -0.61
H 0.47 -2.23 2.07
H 1.56 -1.38 1.22
H -1.37 -1.25 0.92
H 0.67 0.95 1.66
H -1.13 1.17 1.45
H 1.13 0.67 -1.90
H 1.42 -0.96 -1.25
H 3.55 0.29 -0.81
H -1.24 -0.33 -2.03
H -1.09 1.39 -1.71
H -2.95 1.58 -0.02

19
transition state, 203 kJ/mol above the reactant
N 0.59 -1.59 1.35
C -0.36 -1.01 0.66
C -0.54 1.04 0.89
C -0.15 0.13 -0.25
C 1.18 0.27 -0.98
S 2.57 0.58 0.17
C -1.31 0.17 -1.28
S -2.92 0.19 -0.42
H 0.36 -2.22 2.10
H 1.54 -1.26 1.26
H -1.38 -1.37 0.75
H 0.14 1.04 1.74
H -0.86 2.03 0.58
H 1.10 1.11 -1.66
H 1.39 -0.63 -1.56
H 3.53 0.11 -0.64
H -1.24 -0.69 -1.95
H -1.19 1.08 -1.86
H -1.95 0.62 0.80

19
product, -74 kJ/mol relative to the reactant
N -0.25 -1.10 1.91
C -0.60 -1.05 0.53
C 0.09 1.40 0.61
C -0.11 0.18 -0.28
C 1.11 -0.10 -1.14
S 2.54 -0.57 -0.11
C -1.40 0.34 -1.11
S -2.37 -0.72 0.03
H -0.45 -2.00 2.32
H -0.72 -0.38 2.44
H -0.27 -1.97 0.06
H 0.90 1.26 1.32
H 0.32 2.27 -0.01
H 1.36 0.78 -1.73
H 0.88 -0.93 -1.82
H 3.40 -0.67 -1.13
H -1.33 -0.11 -2.10
H -1.78 1.35 -1.20
H -0.83 1.63 1.16

Changing bonds at start, saddle and product (Å; atoms numbered as listed): C2–C3 1.51, 2.07, 2.55; S8–H19 1.34, 1.62, 3.02; C2–S8 3.22, 3.02, 1.87; C3–H19 3.11, 1.47, 1.09